Easiest reactions found, calculated (electronic energies, gas phase; relative to separate molecules; products apart, ions in contact; closed-shell steps only; machine-learned potential)

Reactant: C=C(N)OCF.O=COCBr
Product: N=C(CC(O)OCBr)OCF
Barrier: 33 ± 1 kcal/mol
Reaction energy: -12 ± 1 kcal/mol

Reactant: CNC.OCCC1CN1
Product: CN(C)CC(N)CCO
Barrier: 60 ± 1 kcal/mol
Reaction energy: -31 ± 1 kcal/mol

Reactant: CNC.OCCC1CN1
Product: CN(C)C(CN)CCO
Barrier: 62 ± 1 kcal/mol
Reaction energy: -27 ± 1 kcal/mol

Reactant: CCO/C(CC)=C(\C)S
Product: C=C.CCC(=O)C(C)S
Barrier: 45 ± 1 kcal/mol
Reaction energy: 5 ± 1 kcal/mol

Reactant: CCO/C(CC)=C(\C)S
Product: C.C=C(OCC)C(C)=S
Barrier: 67 ± 1 kcal/mol
Reaction energy: 14 ± 1 kcal/mol

Reactant: CCO/C(CC)=C(\C)S
Product: C=C.CC/C(O)=C(/C)S
Barrier: 68 ± 1 kcal/mol
Reaction energy: 16 ± 1 kcal/mol

Reactant: CCO/C(CC)=C(\C)S
Product: C=C=C(CC)OCC.S
Barrier: 86 ± 1 kcal/mol
Reaction energy: 33 ± 1 kcal/mol

Reactant: C/C=C1/N=CS1.CN1N=C(N)S1
Product: CCC1=NC=[S+]1.CN1N=C([NH-])S1
Barrier: 47 ± 2 kcal/mol
Reaction energy: 33 ± 2 kcal/mol

Reactant: C/C=C1/N=CS1.CN1N=C(N)S1
Product: CCC1=NC(NC2=NN(C)S2)S1
Barrier: 50 ± 1 kcal/mol
Reaction energy: -26 ± 1 kcal/mol

Reactant: B.c1csc(C2CN2)c1
Product: BCNCc1cccs1
Barrier: 22 ± 1 kcal/mol
Reaction energy: -38 ± 1 kcal/mol

Reactant: B.c1csc(C2CN2)c1
Product: BC(NC)c1cccs1
Barrier: 26 ± 1 kcal/mol
Reaction energy: -39 ± 1 kcal/mol

Reactant: B.c1csc(C2CN2)c1
Product: [BH2-]1[S+]2CC=CC12C1CN1
Barrier: 32 ± 1 kcal/mol
Reaction energy: -26 ± 1 kcal/mol

Reactant: CN(/N=C/O)C(N)S
Product: CN/N=C/O.NC=S
Barrier: 28 ± 1 kcal/mol
Reaction energy: 6 ± 1 kcal/mol

Reactant: CC(S)=C=C1NC1C
Product: CC(=S)C#CC(C)N
Barrier: 38 ± 1 kcal/mol
Reaction energy: -23 ± 1 kcal/mol

Reactant: CC(S)=C=C1NC1C
Product: CC(=S)/C=C1/NC1C
Barrier: 42 ± 1 kcal/mol
Reaction energy: -21 ± 1 kcal/mol

Reactant: CC(S)=C=C1NC1C
Product: CC#CC1=NC1C.S
Barrier: 50 ± 1 kcal/mol
Reaction energy: 15 ± 1 kcal/mol

Reactant: CC(S)=C=C1NC1C
Product: C=C(S)C#CC(C)N
Barrier: 52 ± 1 kcal/mol
Reaction energy: -19 ± 1 kcal/mol

Reactant: CC(S)=C=C1NC1C
Product: C/C(S)=C1\[C@@H]2[C@H](C)N12
Barrier: 66 ± 1 kcal/mol
Reaction energy: 0 ± 1 kcal/mol

Reactant: C[C@@H]1CN=C(S)C(=O)[C@]1(C)O
Product: C[C@@H]1CN2C(=S)[C@@]2(O)[C@]1(C)O
Barrier: 46 ± 1 kcal/mol
Reaction energy: 29 ± 1 kcal/mol

Reactant: C[C@@H]1CN=C(S)C(=O)[C@]1(C)O
Product: C[C@@H]1CN=C(S)[C@]2(O)O[C@]12C
Barrier: 57 ± 1 kcal/mol
Reaction energy: 18 ± 1 kcal/mol

Reactant: C[C@@H]1CN=C(S)C(=O)[C@]1(C)O
Product: C=CC/N=C(S)\C(O)=C(/C)O
Barrier: 58 ± 1 kcal/mol
Reaction energy: 33 ± 1 kcal/mol

Reactant: C[C@@H]1CN=C(S)C(=O)[C@]1(C)O
Product: C=C1C(=O)C(S)=NCC1C.O
Barrier: 71 ± 1 kcal/mol
Reaction energy: 16 ± 1 kcal/mol

Reactant: C[C@@H]1CN=C(S)C(=O)[C@]1(C)O
Product: CC(=O)C(C)C/N=C(/S)[C]O
Barrier: 71 ± 1 kcal/mol
Reaction energy: 63 ± 1 kcal/mol

Reactant: C[C@@H]1CN=C(S)C(=O)[C@]1(C)O
Product: C[C@@H]1C=NC(S)=C(O)[C@]1(C)O
Barrier: 77 ± 1 kcal/mol
Reaction energy: 10 ± 1 kcal/mol